Easiest reactions found, calculated (gas phase, no zero-point energy; products apart; ±0.4 kcal/mol)

Reactant: C=CC(C)C1=CC1(C)C
Product: C#CC(C)(C)C/C=C/C
Reaction energy: -18.5 kcal/mol
Barrier: 51.5 kcal/mol

Reactant: C=CC(C)C1=CC1(C)C
Product: C=C/C(C)=C\C=C(C)C
Reaction energy: -39.6 kcal/mol
Barrier: 57.2 kcal/mol

Reactant: C=CC(C)C1=CC1(C)C
Product: C.C=C/C(C)=C1C=C/1C
Reaction energy: 15.9 kcal/mol
Barrier: 85.0 kcal/mol